Addition, calculated (electronic energies, gas phase; relative to separate molecules; closed-shell steps only)

barrier in kcal/mol
- CC(=O)NC=S.CC(N)(N)CO → CC(=O)NCSOCC(C)(N)N: 63.4 ± 0.8
- CSC(C)(F)S.CSSC#CBr → CSS[C][C@@H](Br)S[C@@](C)(F)SC: 34.2 ± 2.2
- COCC(=O)S.CP(S)CC=S → COCC(=O)SC(S)CP(C)S: 27.9 ± 0.8
- CCC1N[SiH2]1.NCCN=S → CC[C@@H]1N[Si@H]1N(S)CCN: 10.3 ± 2.1
- C=CC(Cl)CN.O=C1N=CCN1 → NCC(Cl)CCOC1=NCC=N1: 42.5 ± 0.8
- Brc1ccncc1.COC(C)C=O → CO[C@@H](C=O)C[C@@H]1C=NCC=C1Br: 74.2 ± 1.0
- O=C1OCC1=S.ON=C=CBr → OC1(ON=C=CBr)OCC1=S: 39.6 ± 0.8
- O/C=C\NO.OCC1(O)C=C1 → OCC(NO)OC1(CO)C=C1: 43.9 ± 0.8
- C=C([SiH3])SN.CSCC(C)=O → CSCC(C)(O)CC(=[SiH2])SN: 45.4 ± 0.8
- N#COC(N)F.O=C1CN=CN1 → N=C(O[C@@H](N)F)[C@H]1N=CNC1=O: 77.2 ± 0.9